Calculated relative energies of isomers, eV (electronic energies, gas phase; best shapes found; machine-learned potential, ±0.03 eV)

CS(=O)C1=CCC(C)(O)C1 < C=C1CC(S(C)=O)C(C)O1 < C=CC(CC(C)=O)S(C)=O < C=CC(/C=C(\C)O)S(C)=O < C=CC1CC(C)(O)O[S+]1[CH2-] < C=C[C-]1CC(C)(O)O[S+]1C < C=CC(CC(C)=O)[S+]([CH2-])O < CC(=O)C[C-]1CCO[S+]1C
0.00, 0.16, 0.20, 0.67, 1.10, 1.41, 1.44, 1.47

---

ClCC1CC[SiH2]1 < [SiH3]C/C=C/CCl < C=CC(Cl)C[SiH3] < C=CC([SiH3])CCl < ClCCC1C[SiH2]1
0.00, 0.20, 0.25, 0.32, 0.63